Computed barriers for different R in [R]CC(=N)C(C)(C)C (loss of fluoromethane) (electronic energies, gas phase; products apart; closed-shell steps only; lowest routes found; ±0.6 kcal/mol)

R = fluoro: CC(C)(C)C(=N)CF → CC(C)(C)C#N.CF

| R | barrier relative to R = H (kcal/mol) | reaction energy (kcal/mol) |
|---|---|---|
| 4-chlorophenyl | -4.0 | +4.3 |
| dimethylphosphino | -1.6 | +3.8 |
| H | 0.0 | +1.9 |
| fluoromethyl | +1.5 | +3.5 |
| fluoro | +4.8 | +5.6 |
(R = H: 97.9 kcal/mol)